[R]c1ccccn1 with methyl vinyl ether ([4+2] cycloaddition): calculated barriers against R (electronic energies, gas phase; relative to separate molecules; lowest routes found; machine-learned potential, ±4 kJ/mol)

R = cyanomethyl: C=COC.N#CCc1ccccn1 → CO[C@H]1C[C@@H]2C=C[C@@]1(CC#N)N=C2

| R | barrier (kJ/mol) | reaction energy (kJ/mol) |
|---|---|---|
| dihydroxyboryl | 142 | +4 |
| H | 143 | -7 |
| cyanomethyl | 147 | -13 |
| amino | 162 | +17 |
| methoxy | 166 | +24 |